Loss of acetone, calculated barrier and reaction energy (gas phase, no zero-point energy; products apart; closed-shell steps only)

barrier, reaction energy in kJ/mol
C=C(C)OC(CC)(CO)CBr → CC(C)=O.CC/C(=C/O)CBr: 164 ± 3, -24 ± 3
C=C(C)OC(CC)(CO)CBr → CC(C)=O.CC/C(=C/Br)CO: 165 ± 3, +3 ± 3
C=C(C)OC(CC)(CO)CBr → C/C=C(/CO)CBr.CC(C)=O: 175 ± 3, -9 ± 3
C=CCC(C)(OS)C(C)(C)O → C=CCC(C)OS.CC(C)=O: 373 ± 3, +39 ± 3
C#CC(=C)C(C)(C)OC → C=C=C=CC.CC(C)=O: 385 ± 2, +25 ± 2